Calculated reaction energies (gas phase, electronic energies; products apart; ±0.6 kcal/mol)

**[BH3-]/[O+]=C/C1=CC1**

| product | reaction energy (kcal/mol) |
|---|---|
| BOCC1=CC1 | -38.5 |

---

**OCC(F)(CF)C1=CC1**

| product | reaction energy (kcal/mol) |
|---|---|
| C=O.FCC(F)=C1CC1 | 6.3 |
| FCC1(F)COC12CC2 | -16.0 |